Lowest calculated barriers found (gas phase, no zero-point energy; products apart; from a machine-learned potential, ±2 kJ/mol)

Start: CCC(N)(O)CF

| product | barrier (kJ/mol) | reaction energy (kJ/mol) | kind |
|---|---|---|---|
| CCC(=O)CF.N | 169 | +44 | loss of ammonia |
| CCC(=N)CF.O | 229 | +64 | loss of water |
| C/C=C(\N)CF.O | 246 | +65 | loss of water |
| CC/C(N)=C/F.O | 251 | +70 | loss of water |
| C/C=C(/N)CF.O | 251 | +74 | loss of water |
| CCCC(N)=O.F | 299 | -52 | loss of hydrogen fluoride |
| CCC([NH3+])(O)[CH-]F | 305 | +284 | [1,3] hydrogen shift |
| CCC(N)=O.CF | 338 | +6 | loss of fluoromethane |
| CC.NC(=O)CF | 340 | -2 | loss of ethane |
| CC.N=C(O)CF | 411 | +49 | loss of ethane |

Start: NC(=O)CC(N)(O)Cc1ccccc1

| product | barrier (kJ/mol) | reaction energy (kJ/mol) | kind |
|---|---|---|---|
| N=C(CC(N)=O)Cc1ccccc1.O | 198 | +62 | loss of water |

Start: CCC(N)(O)CCl

| product | barrier (kJ/mol) | reaction energy (kJ/mol) | kind |
|---|---|---|---|
| CCC(=O)CCl.N | 169 | +47 | loss of ammonia |
| CCC(=N)CCl.O | 228 | +62 | loss of water |
| CCC(N)=O.CCl | 311 | +2 | loss of chloromethane |
| CC.NC(=O)CCl | 351 | +2 | loss of ethane |
| CC.N=C(O)CCl | 414 | +52 | loss of ethane |

Start: COC(=O)C(C)(N)O

| product | barrier (kJ/mol) | reaction energy (kJ/mol) | kind |
|---|---|---|---|
| COC(=O)C(C)=O.N | 167 | +54 | loss of ammonia |
| CO[C@]1(O)O[C@@]1(C)N | 216 | +122 |  |
| CC(N)=O.CO.[C-]#[O+] | 229 | +65 |  |
| COC(=O)C(C)=N.O | 245 | +52 | loss of water |
| CO[C@]1(O)N[C@]1(C)O | 287 | +149 |  |
| C=C(O)C(=O)OC.N | 309 | +67 | loss of ammonia |
| CC1(O)NC1=O.CO | 329 | +227 | loss of methanol |

Start: NC(O)(CB(O)O)c1cccs1

| product | barrier (kJ/mol) | reaction energy (kJ/mol) | kind |
|---|---|---|---|
| C=C(N)c1cccs1.OB(O)O | 100 | +1 |  |
| N.O=C(CB(O)O)c1cccs1 | 163 | +21 | loss of ammonia |
| N.O[B-](O)=C/C(O)=C1/C=CC=[S+]1 | 248 | +53 | loss of ammonia |
| N[C@]1(O)CB(O)O[C@]12CC=CS2 | 302 | +62 |  |
| N[C@]1(O)[C@H](B(O)O)[C@@]12C=CCS2 | 364 | +121 |  |

Start: NC(O)CCc1ccccc1

| product | barrier (kJ/mol) | reaction energy (kJ/mol) | kind |
|---|---|---|---|
| N.O=CCCc1ccccc1 | 175 | +45 | loss of ammonia |
| N=CCCc1ccccc1.O | 235 | +55 | loss of water |
| N/C=C/Cc1ccccc1.O | 255 | +64 | loss of water |
| O[C@H]1CC[C@@H]2C=CC=C[C@H]2N1 | 369 | +87 |  |
| CCc1ccccc1.N=CO | 433 | +46 |  |